Calculated reactions, lowest barriers found (gas phase, electronic energies; reactants and products apart; machine-learned potential)

Start: [BH3-]/[O+]=C/C1CN1

| product | barrier (kcal/mol) | reaction energy (kcal/mol) |
|---|---|---|
| BOCC1CN1 | 14.0 ± 0.4 | -37.6 ± 0.4 |

Start: N=C=C1CO1.O=c1ooo[nH]cc1Cl

| product | barrier (kcal/mol) | reaction energy (kcal/mol) |
|---|---|---|
| N#C[C@@]1([C@]2(O)OOONC=C2Cl)CO1 | 12.6 ± 1.0 | -44.4 ± 1.0 |
| N#C[C@@]1([C@H]2NOOOC(=O)[C@@H]2Cl)CO1 | 14.0 ± 1.0 | -62.5 ± 1.0 |

Start: CCC[C@@H](CC)[C@@](F)(S)SC

| product | barrier (kcal/mol) | reaction energy (kcal/mol) |
|---|---|---|
| CCCC(CC)C(F)=S.CS | 38.7 ± 0.8 | 11.4 ± 0.8 |
| CCCC(CC)C(=S)SC.F | 50.6 ± 0.8 | -3.9 ± 0.8 |
| CCC/C(CC)=C(\F)SC.S | 60.9 ± 0.8 | 15.9 ± 0.8 |
| CCCCCC.CSC(F)=S | 75.7 ± 0.8 | 12.2 ± 0.8 |
| C=C.CC[C@H](C)[C@@](F)(S)SC | 97.1 ± 2.1 | 24.6 ± 0.8 |

Start: OCOCC=S

| product | barrier (kcal/mol) | reaction energy (kcal/mol) |
|---|---|---|
| SC1COCO1 | 30.5 ± 0.4 | -9.2 ± 0.4 |
| C=CS.O=CO | 39.6 ± 0.4 | -11.6 ± 0.4 |
| OC1OCCS1 | 45.8 ± 0.5 | -21.7 ± 0.4 |
| C=O.OCC=S | 48.7 ± 0.4 | 13.6 ± 0.4 |
| O[C@@H]1OC[C@H]1S | 67.4 ± 0.4 | -3.0 ± 0.4 |
| C1CSOCO1 | 67.6 ± 0.4 | -2.8 ± 0.4 |

Start: C#CC=C=C=C.C=CCOC=S

| product | barrier (kcal/mol) | reaction energy (kcal/mol) |
|---|---|---|
| C#C[C@@H]1C#CC[C@H](COC=S)C1 | 31.4 ± 0.8 | -15.1 ± 0.9 |

Start: CCC1(C=O)CNCO1

| product | barrier (kcal/mol) | reaction energy (kcal/mol) |
|---|---|---|
| C=NCC(O)(C=O)CC | 52.1 ± 0.6 | 5.5 ± 0.6 |
| CC/C(=C/O)CNC=O | 56.4 ± 0.6 | -13.3 ± 0.7 |
| CC.O=C=C1CNCO1 | 79.8 ± 0.7 | 37.3 ± 0.6 |
| CC/C(C=O)=C/NCO | 82.5 ± 0.6 | -3.4 ± 0.6 |
| CCC1CNCO1.[C-]#[O+] | 83.4 ± 0.6 | 1.8 ± 0.6 |

Start: C=C(CO)CF.N/C=N\CPN

| product | barrier (kcal/mol) | reaction energy (kcal/mol) |
|---|---|---|
| NP/C=N/[C@@H](N)C[C@@H](CO)CF | 37.0 ± 0.8 | -18.3 ± 0.8 |
| N=CN(CPN)CC(CO)CF | 53.8 ± 0.8 | -19.5 ± 0.8 |

Start: CCN(/C=N/C)C(N)OC

| product | barrier (kcal/mol) | reaction energy (kcal/mol) |
|---|---|---|
| CC/N=C\NC.COC=N | 42.2 ± 0.7 | 17.4 ± 0.7 |
| CCN(C=N)/C=N/C.CO | 48.4 ± 0.7 | 9.8 ± 0.7 |
| CCN/C=N/C.COC=N | 56.2 ± 0.7 | 10.3 ± 0.7 |
| C=C.CN/C=N/C(N)OC | 56.8 ± 0.7 | 20.6 ± 0.7 |
| C=C.CN/C=N\C(N)OC | 73.1 ± 0.7 | 28.7 ± 0.7 |
| CCN(C=O)/C=N/C.CN | 75.8 ± 0.7 | -4.2 ± 0.7 |
| C/N=C/NC(N)OC.C=C | 82.0 ± 0.7 | 20.8 ± 0.7 |

Start: C=Cc1csn(C)c1=O

| product | barrier (kcal/mol) | reaction energy (kcal/mol) |
|---|---|---|
| CN1SC2CC=C2C1=O | 54.3 ± 0.6 | 32.3 ± 0.6 |
| CN1CC=C(C=S)C1=O | 80.3 ± 2.1 | -4.1 ± 0.6 |
| C=CC1=C([O-])[N+](=C)SC1 | 85.5 ± 0.6 | 34.8 ± 0.7 |

Start: N=C1CC(Br)C1=C=O

| product | barrier (kcal/mol) | reaction energy (kcal/mol) |
|---|---|---|
| Br.N=C1C=CC1=C=O | 48.2 ± 0.6 | 27.6 ± 0.6 |
| CC(Br)C(=C=O)C#N | 86.3 ± 0.6 | -18.4 ± 0.6 |

Start: C/C=C\CC(C)(F)[SiH2]S

| product | barrier (kcal/mol) | reaction energy (kcal/mol) |
|---|---|---|
| CC[C@@H]1C[C@@](C)(F)[SiH2]S1 | 53.4 ± 0.6 | -16.7 ± 0.6 |
| C=C(F)[SiH2]S.C=CCC | 59.9 ± 0.7 | 26.2 ± 0.6 |
| C/C=C\C/C(C)=[SiH]/S.F | 68.0 ± 0.6 | 32.8 ± 0.6 |
| C/C(F)=[SiH]\S.C=CCC | 70.8 ± 0.7 | 49.0 ± 0.6 |

Start: C/C(=C\C(C)N)SS

| product | barrier (kcal/mol) | reaction energy (kcal/mol) |
|---|---|---|
| C=C(/C=C/C)SS.N | 51.8 ± 0.6 | 13.6 ± 0.6 |
| CC(=S)[C@@H](S)[C@H](C)N | 57.7 ± 2.1 | 0.4 ± 0.6 |
| CC(=S)/C=C(\C)N.S | 60.1 ± 0.6 | 8.7 ± 0.6 |
| C/C(=[C-]\C(C)[NH3+])SS | 67.4 ± 0.6 | 65.7 ± 0.6 |
| C[C@@H]1N[C@H]1[C@@H](C)SS | 69.3 ± 0.6 | 9.3 ± 0.6 |
| C=C/C=C(\C)SS.N | 72.0 ± 0.6 | 12.2 ± 0.6 |